Easiest reactions found, calculated (gas phase, electronic energies; relative to separate molecules; products apart, ions in contact; closed-shell steps only)

Reactions of CCN1[C@H]2CS[C@]21C(C)(F)F
  CC/N=C(\C1CS1)C(C)(F)F   Ea = 51.8 ± 2.1 kcal/mol; energy change -14.5 ± 0.8 kcal/mol
  C=CN(CC)C(=S)C(C)(F)F   Ea = 53.2 ± 2.1 kcal/mol; energy change -18.8 ± 0.8 kcal/mol
  CC[NH+]1[C-]2CSC21C(C)(F)F   Ea = 63.4 ± 0.8 kcal/mol; energy change 47.1 ± 0.8 kcal/mol  ([1,2] hydrogen shift)
  C/C=N/[C@H]1CS[C@H]1C(C)(F)F   Ea = 70.3 ± 0.8 kcal/mol; energy change -18.9 ± 0.8 kcal/mol

Reactions of C=C(N)C(=C)/N=N\C
  C=N/N=C(\C)C(=C)N   Ea = 32.1 ± 0.6 kcal/mol; energy change -20.6 ± 0.6 kcal/mol  ([1,5] hydrogen shift)
  C/N=N\C1=C(N)CC1   Ea = 40.7 ± 0.6 kcal/mol; energy change 4.5 ± 0.6 kcal/mol  (ring closure (ring of 4))
  C=N/N=C1/CCC1N   Ea = 63.4 ± 2.1 kcal/mol; energy change -6.8 ± 0.6 kcal/mol
  C=C=N.C=C=NNC   Ea = 71.4 ± 0.6 kcal/mol; energy change 33.8 ± 0.6 kcal/mol

Reactions of N#COCN1NO1.N=C/C=C(/S)Cl
  N=CC(C(=N)OCN1NO1)C(=S)Cl   Ea = 21.0 ± 0.9 kcal/mol; energy change -27.6 ± 0.9 kcal/mol  (addition)
  N#COCN1[N-]O1.[NH2+]=C/C=C(/S)Cl   Ea = 30.4 ± 0.9 kcal/mol; energy change 28.8 ± 0.9 kcal/mol  (hydrogen transfer between molecules)

Reactions of CC/N=C(/N)S
  CC/N=C(/[NH3+])[S-]   Ea = 31.8 ± 0.4 kcal/mol; energy change 14.7 ± 0.4 kcal/mol  ([1,3] hydrogen shift)
  CCNC(=N)S   Ea = 45.5 ± 0.4 kcal/mol; energy change -0.4 ± 0.4 kcal/mol  ([1,3] hydrogen shift)
  CCN=C=N.S   Ea = 46.3 ± 0.5 kcal/mol; energy change 20.1 ± 0.4 kcal/mol  (loss of hydrogen sulfide)

Reactions of O[C@H]1[C@H]2CN=CN12
  OC1CC=NC=N1   Ea = 40.0 ± 0.5 kcal/mol; energy change -19.2 ± 0.5 kcal/mol
  O=CN1C=NCC1   Ea = 74.1 ± 0.5 kcal/mol; energy change -34.5 ± 0.5 kcal/mol

Reactions of CCN(S)C#N.C[C@H]1[C@H](S)[C@@H]1Cl
  CCN(S)C(=N)S[C@H]1[C@H](C)[C@H]1Cl   Ea = 33.4 ± 0.8 kcal/mol; energy change -22.6 ± 0.8 kcal/mol  (addition)

Reactions of COC([O-])(O)OCOC(F)(F)F
  CO.O=C([O-])OCOC(F)(F)F   Ea = 13.4 ± 0.8 kcal/mol; energy change -28.0 ± 0.8 kcal/mol  (loss of methanol)
  COC(=O)O[CH-]OC(F)(F)F.O   Ea = 29.4 ± 0.8 kcal/mol; energy change 21.3 ± 0.8 kcal/mol  (loss of water)

Reactions of NCC1(C=O)CCP1
  C=O.NCC1=PCC1   Ea = 60.9 ± 0.6 kcal/mol; energy change 30.9 ± 0.6 kcal/mol  (loss of formaldehyde)
  C=C.NCC(=P)C=O   Ea = 61.7 ± 2.1 kcal/mol; energy change 30.5 ± 0.6 kcal/mol  (retro-[2+2] cycloaddition)
  NCC12CCP1OC2   Ea = 73.2 ± 0.6 kcal/mol; energy change -0.5 ± 0.6 kcal/mol
  NCC1(C=O)C2C[PH2]21   Ea = 82.2 ± 0.6 kcal/mol; energy change 71.5 ± 0.7 kcal/mol

Reactions of CPN(C)C=O.S=CC#CCl
  CPN(C)C(O)C(Cl)=C=C=S   Ea = 40.4 ± 0.8 kcal/mol; energy change -11.1 ± 0.8 kcal/mol  (addition)
  CN(C=O)PCC(Cl)=C=CS   Ea = 50.7 ± 0.8 kcal/mol; energy change -31.4 ± 0.8 kcal/mol  (addition)

Reactions of C=C(CC)OC(=O)O
  CCC(C)=O.O=C=O   Ea = 31.4 ± 0.3 kcal/mol; energy change -18.1 ± 0.3 kcal/mol  (loss of carbon dioxide)
  C#CCC.O=C(O)O   Ea = 53.6 ± 0.3 kcal/mol; energy change 26.7 ± 0.3 kcal/mol
  C=C=CC.O=C(O)O   Ea = 57.6 ± 0.3 kcal/mol; energy change 26.1 ± 0.3 kcal/mol
  C/C=C1\CC(O)(O)O1   Ea = 80.8 ± 0.4 kcal/mol; energy change 23.0 ± 0.3 kcal/mol

Reactions of CBCC1(C)CN1C
  C=C(C)CN(C)BC   Ea = 27.1 ± 0.6 kcal/mol; energy change -44.4 ± 0.6 kcal/mol
  C=NCC(C)CBC   Ea = 61.8 ± 2.1 kcal/mol; energy change -12.9 ± 0.6 kcal/mol
  C=C(CBC)CNC   Ea = 65.4 ± 0.6 kcal/mol; energy change -9.1 ± 0.6 kcal/mol

Reactions of C#COC(CC)=C(C)C
  C=C=O.CC=C=C(C)C   Ea = 43.3 ± 0.4 kcal/mol; energy change -5.8 ± 0.4 kcal/mol  (loss of ketene)
  C=C(C)C1(CC)OC1=C   Ea = 59.6 ± 0.4 kcal/mol; energy change -14.9 ± 0.4 kcal/mol
  C=C1CCC(=C(C)C)O1   Ea = 71.0 ± 2.0 kcal/mol; energy change -46.7 ± 0.4 kcal/mol